Computed reactions and barriers (gas phase, electronic energies; relative to the pair in contact; products in contact; machine-learned potential, ±3 kJ/mol)

CC(=O)C[CH:1](C)[Br:2].[Cl-:3]>>CC(=O)C[CH:1](C)[Cl:3].[Br-:2]
broken C1–Br2; formed C1–Cl3
reaction energy -25 kJ/mol   barrier 75 kJ/mol

CC(=O)[CH2:3][CH:1](C)[Br:2].[Cl-:4]>>CC(=O)/[CH:3]=[CH:1]/C.[Br-:2].[ClH:4]
broken C1–Br2, C3–H5; formed H5–Cl4
reaction energy +44 kJ/mol   barrier 91 kJ/mol

CC(=O)C[CH:2]([CH3:1])[Br:3].[Cl-:4]>>CC(=O)C[CH:2]=[CH2:1].[Br-:3].[ClH:4]
broken C1–H5, C2–Br3; formed H5–Cl4
reaction energy +62 kJ/mol   barrier 123 kJ/mol

C[CH:1]([Br:2])[CH2:3][C:4](C)=O.[Cl-:5]>>C[C:4](=O)[Cl:5].C[CH:1]=[CH2:3].[Br-:2]
broken C1–Br2, C3–C4; formed C4–Cl5
reaction energy +69 kJ/mol   barrier 188 kJ/mol